Addition, calculated reaction energy (gas phase, no zero-point energy; relative to separate molecules; closed-shell steps only; ±3 kJ/mol)

reaction energy in kJ/mol
C=CN(C)C.O=C(O)CS>>CC(OC(=O)CS)N(C)C  -61
C#[N+][O-].CS(=O)CS>>CS(=O)CS/C=N\O  -143
BO.N#CCS>>OB/N=C/CS  -135
BC.SCc1ccc(Cl)cc1>>CBC1C=C(Cl)CC=C1CS  -11
C=CC=C.CN(C)CS>>C=CC(C)SCN(C)C  -77
C1=CCC=C1.SCS>>SC(S)C1C=CCC1  -87
C1=CCC=C1.OB(O)CS>>OB(CS)OC1C=CCC1  -41
CC(C)CS.c1ccoc1>>CC(C)CSC1CC=CO1  -21
Nc1ccccc1.SCS>>NC1=CC(C(S)S)C=CC1  +36
C=CC=C.CC(C)CS>>C=CCCCC(C)CS  -79